Computed reactions, easiest found (electronic energies, gas phase; relative to separate molecules; products apart, ions in contact; closed-shell steps only)

# CSC/C(C)=C/O
  C=C(C)CO.C=S   Ea = 2.03 ± 0.02 eV; ΔE = 1.33 ± 0.02 eV
  CSCC(C)C=O   Ea = 2.90 ± 0.02 eV; ΔE = -0.24 ± 0.02 eV  ([1,3] hydrogen shift)


# CNB(/C=C(/C)N)CC(C)=O
  CNB(/C=C(/C)N)/C=C(/C)O   Ea = 2.72 ± 0.03 eV; ΔE = 0.32 ± 0.03 eV  ([1,3] hydrogen shift)
  C=C(O)CB(/C=C(/C)N)NC   Ea = 3.09 ± 0.03 eV; ΔE = 0.69 ± 0.03 eV  ([1,3] hydrogen shift)
  CNB1C[C@@H](C)O[C@@H]1C(C)=N   Ea = 3.22 ± 0.03 eV; ΔE = 0.60 ± 0.03 eV
  CNB(C)/C=C(/C)NC(C)=O   Ea = 3.32 ± 0.03 eV; ΔE = -0.19 ± 0.03 eV
  C=C(N)/C=[B-](/CC(C)=O)[NH2+]C   Ea = 3.57 ± 0.03 eV; ΔE = 1.62 ± 0.03 eV
  CNB1CC(=O)C[C@@H]1[C@@H](C)N   Ea = 4.23 ± 0.03 eV; ΔE = 0.11 ± 0.03 eV
  C.CNB(C=C=N)CC(C)=O   Ea = 4.54 ± 0.03 eV; ΔE = 1.07 ± 0.03 eV  (loss of methane)


# C=C1N2O[C@@H](F)[C@@]12F
  F[C@@H]1OCC2=N[C@]21F   Ea = 0.74 ± 0.09 eV; ΔE = -1.25 ± 0.02 eV  ([1,3] shift of a group)
  O=CC1(F)N=C1CF   Ea = 1.90 ± 0.03 eV; ΔE = -2.26 ± 0.03 eV


# C=CC(C(=C)O)C(S)=C=S
  C=C[C@H]1[C@]2(O)CC(=S)[C@]12S   Ea = 0.88 ± 0.03 eV; ΔE = 0.27 ± 0.03 eV
  C=C(O)[C@@H]1[C@@H](C)[C@@]12SC2=S   Ea = 1.26 ± 0.03 eV; ΔE = 0.09 ± 0.03 eV
  C=C[C@@H]1C(=C)OC(=S)[C@@H]1S   Ea = 2.27 ± 0.03 eV; ΔE = -1.00 ± 0.03 eV
  C=C(O)C1CCSC1=C=S   Ea = 2.82 ± 0.03 eV; ΔE = -0.90 ± 0.03 eV


# C=NC(Cl)(Cl)C(C=O)CC
  C=N/C(Cl)=C(\C=O)CC.Cl   Ea = 1.54 ± 0.03 eV; ΔE = 0.24 ± 0.03 eV  (loss of hydrogen chloride)
  CC/C=C/OCN=C(Cl)Cl   Ea = 1.99 ± 0.03 eV; ΔE = 0.48 ± 0.03 eV  ([3,3] sigmatropic shift)
  C=C.C=NC(Cl)(Cl)/C=C/O   Ea = 2.62 ± 0.03 eV; ΔE = 1.48 ± 0.03 eV  (loss of ethylene)
  C=NC(Cl)(Cl)/C(=C/O)CC   Ea = 3.08 ± 0.03 eV; ΔE = 0.31 ± 0.03 eV  ([1,3] hydrogen shift)
  [CH]NC(Cl)(Cl)C(C=O)CC   Ea = 3.80 ± 0.03 eV; ΔE = 1.77 ± 0.03 eV  ([1,2] hydrogen shift)


# CSC(=O)[C@@H](Cl)[C@@]1(F)CO1
  CSC(=O)C(Cl)C(=O)CF   Ea = 2.61 ± 0.03 eV; ΔE = -0.73 ± 0.03 eV
  CSC(=O)/C(Cl)=C(/F)CO   Ea = 2.68 ± 0.03 eV; ΔE = -0.41 ± 0.03 eV
  CSC(=O)/C(Cl)=C1/CO1.F   Ea = 2.84 ± 0.03 eV; ΔE = 1.01 ± 0.03 eV  (loss of hydrogen fluoride)
  CS/C(O)=C(\Cl)C1(F)CO1   Ea = 2.90 ± 0.03 eV; ΔE = 0.84 ± 0.03 eV  ([1,3] hydrogen shift)
  CS.O=C=C(Cl)C1(F)CO1   Ea = 3.00 ± 0.03 eV; ΔE = 1.77 ± 0.03 eV  (loss of methanethiol)


# C=C(S)N(C)/C=C/N
  C=C([S-])/[N+](C)=C\CN   Ea = 1.07 ± 0.02 eV; ΔE = 0.47 ± 0.02 eV  ([1,5] hydrogen shift)
  C=C([S-])[NH+](C)/C=C/N   Ea = 1.25 ± 0.02 eV; ΔE = 0.72 ± 0.02 eV  ([1,3] hydrogen shift)
  C=C1SC(N)CN1C   Ea = 1.65 ± 0.02 eV; ΔE = -0.92 ± 0.02 eV
  CC(=S)N(C)/C=C/N   Ea = 1.66 ± 0.02 eV; ΔE = -0.81 ± 0.02 eV  ([1,3] hydrogen shift)
  C[N+]1=C(S)CC(N)[CH-]1   Ea = 2.40 ± 0.02 eV; ΔE = 0.46 ± 0.02 eV  (ring closure (ring of 5))
  CN1[C@@H](C=N)[C@]1(C)S   Ea = 2.81 ± 0.02 eV; ΔE = 0.16 ± 0.02 eV
  C#CS.C/N=C\CN   Ea = 3.19 ± 0.03 eV; ΔE = 1.75 ± 0.02 eV


# CCCC#C/C=C\Cl
  C=C.C=C=C/C=C\Cl   Ea = 2.59 ± 0.03 eV; ΔE = 1.20 ± 0.03 eV  (loss of ethylene)
  CC1CC1=C=CCCl   Ea = 3.53 ± 0.02 eV; ΔE = 0.79 ± 0.02 eV
  ClC1C=C=CCCC1   Ea = 5.25 ± 0.02 eV; ΔE = -0.07 ± 0.02 eV


# C=C[Si@@](C)(O)[C@@H]1CN[C@H]1F
  C=C[Si@@](C)(O)[C@H]1C=NC1.F   Ea = 1.89 ± 0.03 eV; ΔE = 0.64 ± 0.03 eV  (loss of hydrogen fluoride)
  C=C[Si](C)(O)/C=C/F.C=N   Ea = 2.46 ± 0.09 eV; ΔE = 0.82 ± 0.03 eV  (retro-[2+2] cycloaddition)
  C.C=C[Si](=O)[C@@H]1CN[C@H]1F   Ea = 2.87 ± 0.03 eV; ΔE = 1.76 ± 0.03 eV  (loss of methane)
  C[C@@H]1O[Si@@]1(C)[C@@H]1CN[C@H]1F   Ea = 3.18 ± 0.03 eV; ΔE = 1.26 ± 0.03 eV


# C[C@@H]1O[C@]1(C)S.NC(=S)/C=C\Cl
  C[C@@H]1O[C@]1(C)S[C@@H](Cl)CC(N)=S   Ea = 2.03 ± 0.04 eV; ΔE = -1.05 ± 0.04 eV  (addition)


# N#CSCN
  C=[NH2+].N#C[S-]   Ea = 1.16 ± 0.02 eV; ΔE = 0.99 ± 0.02 eV  (dissociation)
  NCN=C=S   Ea = 1.32 ± 0.02 eV; ΔE = -0.16 ± 0.02 eV  ([1,3] shift of a group)
  N=C1NCS1   Ea = 3.60 ± 0.02 eV; ΔE = 0.27 ± 0.02 eV


# C[C@@H](Cl)[C@@]1(CN)O[C@@H]1C
  C=C[C@@]1(CN)O[C@@H]1C.Cl   Ea = 2.44 ± 0.03 eV; ΔE = 0.92 ± 0.03 eV  (loss of hydrogen chloride)
  C=C[C@@](O)(CN)[C@@H](C)Cl   Ea = 2.77 ± 0.03 eV; ΔE = -0.42 ± 0.03 eV
  CC(=O)[C@H](CN)[C@@H](C)Cl   Ea = 2.80 ± 0.09 eV; ΔE = -1.03 ± 0.03 eV
  C[C@@H](O)/C(=C\N)[C@@H](C)Cl   Ea = 2.82 ± 0.03 eV; ΔE = -0.63 ± 0.03 eV
  C/C(Cl)=C(\CN)C(C)O   Ea = 2.88 ± 0.03 eV; ΔE = -0.31 ± 0.03 eV